Addition: 10 computed examples (gas phase, electronic energies; relative to separate molecules; closed-shell steps only; from a machine-learned potential)

reaction energy, barrier in kJ/mol
- CC1=NC1(C)C.N#CNC(O)S → CC1(C)N[C@]1(C)N=C=N[C@@H](O)S: -96 ± 4, 78 ± 4
- N=C=CCCO.ONC#CCl → N=C(CCCO)C(Cl)=C=NO: -245 ± 3, 116 ± 3
- CC(Br)SN.O=C(F)OCF → C[C@](Br)(SN)[C@@](O)(F)OCF: -19 ± 3, 332 ± 3
- C=CC1=NOC1.CC(O)NPN → C/C=C1/CON1P(N)NC(C)O: -113 ± 4, 144 ± 9
- C/C=C(/Br)NC.CC1=NNC1N → CC[C@](Br)(NC)[C@@]1(C)N=N[C@@H]1N: -103 ± 4, 168 ± 4
- C=C(C)P(C)F.NC1C=C[C]O1 → C=C(C[C@H]1C=C[C@H](N)O1)P(C)F: -254 ± 4, 88 ± 4
- C=NC(=O)Cl.CC(C)(N)NS → CC(N)(CC/N=C(\O)Cl)NS: -65 ± 3, 199 ± 3
- C=C(Br)CNN.CCC(=S)CS → CCC(=S)CSC(C)(Br)CNN: -93 ± 4, 198 ± 4
- C/N=C1\OON1C.CC1=C(Br)CO1 → C=N[C@]1([C@]2(C)OC[C@H]2Br)OON1C: -72 ± 4, 179 ± 4
- C=C1CSSN1.CNCCSC → CSCCN(C)CC1CSSN1: -97 ± 4, 376 ± 4